Retro-[2+2] cycloaddition, calculated reaction energy (gas phase, electronic energies; products apart; closed-shell steps only)

(reaction energy; kJ/mol)
C=C1NOC1(CC)NC → C=C=N.CCC(=O)NC: -171 ± 3
FCNC1CON1 → C=O.N=CNCF: -147 ± 2
CC1=C(N(C)N)OC1 → C=O.CC#CN(C)N: 116 ± 2
CC1SNC1(N)N → CC=S.N=C(N)N: -11 ± 2
NOC[C@H]1CO[C@@H]1O → C=CCON.O=CO: -31 ± 2
C[Si]1(CN)CCN1 → C=C.C[Si](=N)CN: 187 ± 2
C/C=C1\NC(=S)C1C → CC=C=CC.N=C=S: 106 ± 2
CC[C@]1(C(C)C)CC[C@H]1C → C=C(CC)C(C)C.C=CC: 77 ± 2
N#CC#C[C@H]1CC[C@H]1P → C=C.N#CC#C/C=C\P: 86 ± 3
O=C(S)OCC1CPO1 → C=P.O=CCOC(=O)S: 131 ± 3
CP(C)C(N)CC1CCC1 → C=C.C=CCC(N)P(C)C: 94 ± 3
C[C@H]1O[C@@H]2[C@H]1C[C@@H]2O → CC=O.OC1C=CC1: 50 ± 1